Calculated relative energies of isomers, kcal/mol (gas phase, no zero-point energy; best shapes found; machine-learned potential)

C=CC(S)=C(C)C < C/C=C1\SC1(C)C < CC1(C)SC12CC2 < CC(C)=C1CC1S < CC(C)(S)C1=CC1
0.0, 2.1 ± 0.5, 10.7 ± 0.5, 18.1 ± 0.5, 33.7 ± 0.5

C[C@@H]1C[C@H]2PN[C@@H]1N2P < C[C@@H]1C=CPN[C@@H]1NP < CC(/C=C\PN)=C/NP < CC(/C=C\PN)/C=N/P < C[C@@H]1C=CP[NH2+][C@@H]1[N-]P
0.0, 4.0 ± 0.6, 15.9 ± 0.7, 19.3 ± 0.6, 51.5 ± 0.6

CCCC(=O)OCC < CCOCC(=O)CC < C/C=C\C(O)OCC < CCO[C@@H]1O[C@@H]1CC
0.0, 22.0 ± 0.3, 30.0 ± 0.3, 41.0 ± 0.3

C=CC/C(=C\N)C(=O)O < C=CCOC(=O)/C=C/N < C=CCOC(O)=C=CN
0.0, 13.0 ± 0.6, 59.5 ± 0.6

N=C=CC1CCC1=O < NC#CC1CCC1=O < NC=C=CCC=C=O < N=C=C1[C@@H]2CC[C@]12O
0.0, 11.3 ± 0.6, 12.2 ± 0.6, 33.8 ± 0.6

N[C@@H]1CCC[C@@]12CCS2 < C=CC(=S)C(N)CCC < CCCC(N)C1=CCS1
0.0, 13.9 ± 0.6, 17.5 ± 0.6